Calculated relative energies of isomers, kcal/mol (electronic energies, gas phase; best shapes found; machine-learned potential, ±0.6 kcal/mol)

| isomer | energy |
|---|---|
| C=C1C[C@@H](O)[C@@H]2NCC[C@]12O | 0.0 |
| C[C@@H]1C[C@]2(C=O)NCC[C@]12O | 6.4 |
| C=C(C)[C@@]1(O)CCN[C@H]1C=O | 7.2 |
| C=N[C@@H](C=O)[C@@](C)(O)C(=C)C | 20.5 |

| isomer | energy |
|---|---|
| COC(=S)C(C)SS | 0.0 |
| C=CC(S)(OC)SS | 21.5 |
| COC1(S)C(C)S1=S | 22.6 |

| isomer | energy |
|---|---|
| CC(=O)[Si]1(C(C)(C)C)CN1 | 0.0 |
| CC(=O)[SiH](C=N)C(C)(C)C | 0.9 |
| C=C(O)[SiH](C=N)C(C)(C)C | 7.5 |
| CC(C)(C)[Si@@H]1C=N[C@]1(C)O | 9.4 |
| C/C(O)=[Si](/C=N)C(C)(C)C | 23.4 |

| isomer | energy |
|---|---|
| CCC(C)(C)C(N)=O | 0.0 |
| CCC(C)C(=N)OC | 23.0 |
| CC/C(C)=C(/N)OC | 37.4 |

| isomer | energy |
|---|---|
| C=C(Cl)C(F)=S | 0.0 |
| C=C(F)C(=S)Cl | 1.5 |
| FC1=C(Cl)CS1 | 7.5 |
| FCC(Cl)=C=S | 11.7 |

| isomer | energy |
|---|---|
| CO/C(Cl)=C(/S)NO | 0.0 |
| CO[C@@H](Cl)[C@@]1(S)NO1 | 4.0 |
| CO/C(Cl)=C(/[S-])[NH2+]O | 11.5 |

| isomer | energy |
|---|---|
| C[C@@H](N)[C@@H](C=O)CCl | 0.0 |
| C/C(N)=C(\CO)CCl | 2.3 |
| C[C@@H](N)[C@@]1(CCl)CO1 | 17.8 |
| NCCC1(CCl)CO1 | 20.6 |
| C[C@H]1[NH2+]C[C@]1([O-])CCl | 48.5 |
| [CH2-]/[O+]=C(\CCl)C(C)N | 60.8 |

| isomer | energy |
|---|---|
| CBOC/C(C)=C1/SC1=O | 0.0 |
| CBC1(S)C(=O)OC=C1C | 0.2 |
| CBC1(C)COC(=O)C1=S | 2.8 |
| CBC(C)(C=O)C(=S)C=O | 27.1 |

| isomer | energy |
|---|---|
| C=CSC(=S)CC | 0.0 |
| CCC1SCC1=S | 1.1 |
| CCC(=S)C1CS1 | 1.2 |
| CCC1=C(S)CS1 | 2.9 |
| C/C=C1/SCC1S | 4.7 |
| CC[C@@]12SC[C@@H]1S2 | 4.8 |
| CCC1(S)C=CS1 | 8.6 |
| CC[C-]1C2CS[S+]12 | 36.2 |

| isomer | energy |
|---|---|
| C=C(C)N=C=CC#CCl | 0.0 |
| C=CCN=C=CC#CCl | 5.3 |
| C=CCNC#CC#CCl | 14.8 |
| CC1CN1C#CC#CCl | 23.2 |
| C[C@@H]1[C@@H]2C(=C=C=CCl)N12 | 31.7 |